Calculated reactions, lowest barriers found (gas phase, no zero-point energy; products apart; closed-shell steps only)

Start: C=C(O)CCNO
1. CC(=O)CC[NH2+][O-]; barrier 123 ± 2 kJ/mol, ΔE 16 ± 2 kJ/mol
2. CC(=O)CCNO; barrier 240 ± 2 kJ/mol, ΔE -54 ± 2 kJ/mol
3. C=C(O)CC=N.O; barrier 261 ± 2 kJ/mol, ΔE -112 ± 2 kJ/mol
Start: CC[C@]1(O)B[C@H](C)CCN1O
1. CC/C([OH2+])=[BH-]\C(C)CCN=O; barrier 310 ± 3 kJ/mol, ΔE 288 ± 4 kJ/mol
Start: CCC(NO)C(=O)Br
1. Br.CCC(=C=O)NO; barrier 176 ± 3 kJ/mol, ΔE 149 ± 2 kJ/mol
2. CC/C=C(\O)Br.N=O; barrier 218 ± 2 kJ/mol, ΔE 206 ± 2 kJ/mol
3. CCC([NH2+][O-])C(=O)Br; barrier 229 ± 2 kJ/mol, ΔE 100 ± 2 kJ/mol
4. CCC=N.O=C(O)Br; barrier 235 ± 3 kJ/mol, ΔE -97 ± 2 kJ/mol
5. CCC(=N)C(=O)Br.O; barrier 235 ± 2 kJ/mol, ΔE -105 ± 2 kJ/mol
6. C/C=C\C(=O)Br.NO; barrier 298 ± 9 kJ/mol, ΔE 88 ± 2 kJ/mol
7. CC/C(NO)=C(\O)Br; barrier 339 ± 2 kJ/mol, ΔE 84 ± 2 kJ/mol
Start: CC(C)N(C)C1(C)N[SiH2]CO1
1. CC(=N)OC[SiH2]N(C)C(C)C; barrier 158 ± 3 kJ/mol, ΔE -6 ± 3 kJ/mol
2. CC1=N[SiH2]CO1.CNC(C)C; barrier 178 ± 3 kJ/mol, ΔE 22 ± 3 kJ/mol
3. C=C1N[SiH2]CO1.CNC(C)C; barrier 273 ± 3 kJ/mol, ΔE 76 ± 3 kJ/mol
4. C.CC(C)N(C)C1=N[SiH2]CO1; barrier 297 ± 3 kJ/mol, ΔE -18 ± 3 kJ/mol